Loss of hydrogen, calculated (electronic energies, gas phase; products apart, ions in contact; closed-shell steps only; from a machine-learned potential)

(barrier, reaction energy; kcal/mol)
OCC(Br)C[SiH3]>>BrC1CO[SiH2]C1.[H][H]  42.0 ± 0.4  -9.0 ± 0.4
C=[O+]COC>>C1=[O+]COC1.[H][H]  52.3 ± 0.3  +16.4 ± 0.2
CC#CC1(O)ON(C)P1>>CC#CC(=O)/P=[N+](/C)[O-].[H][H]  49.2 ± 0.6  +19.3 ± 0.6
CC(P)B(N)CO>>CC(P)B(N)C=O.[H][H]  94.0 ± 0.5  +28.1 ± 0.5
NC1CCN=C1Cl>>NC1=C(Cl)N=CC1.[H][H]  63.8 ± 0.5  +31.4 ± 0.5
[BH3-][O+](C)C1=CCC1>>B[O+]([CH2-])C1=CCC1.[H][H]  79.4 ± 0.5  +79.6 ± 0.5